Calculated start, saddle point and product (gas phase, electronic energies; from a machine-learned potential, ±0.3 kcal/mol)

C=COC(C)(O)O → CC(=O)O.CC=O (loss of acetaldehyde)

Start (Å)
C 0.3 0.8 -2.1
C 1.2 0.5 -1.2
O 1.0 -0.1 0.0
C -0.3 -0.2 0.6
C -0.2 -0.8 2.0
O -1.2 -0.9 -0.2
O -0.9 1.1 0.8
H 0.6 1.4 -3.0
H -0.8 0.6 -2.0
H 2.2 0.7 -1.3
H 0.3 -1.8 1.9
H 0.5 -0.2 2.6
H -1.1 -0.9 2.4
H -0.7 -1.8 -0.4
H -1.0 1.5 -0.1

Saddle point (Å), 26.4 kcal/mol above the start
C 0.2 1.0 -1.9
C 1.2 0.4 -1.1
O 1.0 -0.6 -0.3
C -0.7 -0.3 0.6
C -0.1 -0.7 1.9
O -1.5 -1.1 -0.1
O -0.9 1.0 0.4
H 0.5 1.9 -2.5
H -0.6 0.4 -2.2
H 2.2 0.9 -1.0
H 0.3 -1.7 1.8
H 0.6 -0.0 2.3
H -1.0 -0.7 2.6
H -1.1 -2.0 0.0
H -0.5 1.3 -0.6

Product (Å), -14.8 kcal/mol from the start
C 0.3 0.7 -2.1
C 1.4 0.3 -1.2
O 1.4 -0.8 -0.6
C -1.0 0.1 1.0
C -0.3 -0.7 2.1
O -1.8 -0.6 0.2
O -0.9 1.3 0.9
H 0.8 1.0 -3.1
H -0.4 -0.1 -2.3
H 2.2 1.1 -1.0
H 0.5 -1.3 1.6
H 0.2 0.0 2.8
H -1.0 -1.3 2.7
H -1.6 -1.6 0.4
H -0.2 1.6 -1.7

Bond lengths, start to saddle to product (Å; atoms in order): O3-C4 1.43, 1.95, 3.03; O7-H15 0.96, 1.17, 2.70; C1-H15 2.43, 1.46, 1.09